Calculated reactions and barriers (gas phase, electronic energies; products apart; closed-shell steps only)

Brc1ccn[cH:1][n:2]1>>BrC(/C=C\[N+]#[C-:1])=[NH:2]
broken C1–N2, C1–H3; formed N2–H3
barrier 90.9 ± 0.5 kcal/mol, ΔE 44.9 ± 0.5 kcal/mol

Brc1cc[n:1][cH:2]n1>>BrC1=N[C:2][NH:1]C=C1
broken C2–H3; formed N1–H3
barrier 92.0 ± 0.5 kcal/mol, ΔE 47.8 ± 0.5 kcal/mol

Brc1n[cH:2]nc[cH:1]1>>BrC1=N[C:2]N=C[CH2:1]1
broken C2–H3; formed C1–H3
barrier 102.3 ± 0.5 kcal/mol, ΔE 77.1 ± 0.5 kcal/mol

Brc1nc[n:2]c[cH:1]1>>BrC1=[C:1]=C[NH:2]C=N1
broken C1–H3; formed N2–H3
barrier 121.3 ± 0.5 kcal/mol, ΔE 56.7 ± 0.5 kcal/mol

Brc1[cH:1]cnc[n:2]1>>BrC1=[C:1]=CN=C[NH:2]1
broken C1–H3; formed N2–H3
barrier 126.1 ± 0.5 kcal/mol, ΔE 57.4 ± 0.5 kcal/mol

* * *

c1cn[c:1]([SiH3:3])[n:2]c1>>c1cn[c-:1][n+:2]([SiH3:3])c1
broken C1–Si3; formed N2–Si3
barrier 39.5 ± 0.5 kcal/mol, ΔE 36.0 ± 0.5 kcal/mol

c1nc([SiH3:2])nc[cH:1]1>>C1=NC(=[SiH2:2])N=C[CH2:1]1
broken Si2–H3; formed C1–H3
barrier 69.5 ± 0.5 kcal/mol, ΔE 42.1 ± 0.5 kcal/mol

c1c[cH:2]nc([SiH3:3])[n:1]1>>C1=C[CH2:2]N=C2[N:1]1[SiH2:3]2
broken Si3–H4; formed N1–Si3, C2–H4
barrier 106.0 ± 0.5 kcal/mol, ΔE 33.9 ± 0.5 kcal/mol

* * *

c1cnc(S([CH3:1])=[O:2])nc1>>c1cnc([S+]([CH2-:1])[OH:2])nc1
broken C1–H3; formed O2–H3
barrier 50.8 ± 0.6 kcal/mol, ΔE 27.1 ± 0.6 kcal/mol

O=S([c:2]1nc[cH:1]cn1)[CH3:3]>>O=S1[C:2]2(N=C[CH2:1]C=N2)[CH2:3]1
broken C3–H4; formed C1–H4, C2–C3
barrier 70.0 ± 0.8 kcal/mol, ΔE 24.6 ± 0.6 kcal/mol

C[S:3](c1nc[cH:1][cH:2]n1)=[O:4]>>C[S:3]C1=N[C@H:2]2[C@@H:1](C=N1)[O:4]2
broken S3–O4; formed C1–O4, C2–O4
barrier 83.0 ± 0.7 kcal/mol, ΔE 15.1 ± 0.6 kcal/mol

* * *

c1cc([CH:1]2[CH2:2][CH2:3]2)ncn1>>c1cc([CH2:1][CH:2]=[CH2:3])ncn1
broken C1–C3, C2–H4; formed C1–H4
barrier 62.8 ± 2.1 kcal/mol, ΔE -2.5 ± 0.6 kcal/mol

c1cc([CH:1]2[CH2:2][CH2:3]2)ncn1>>c1cc([C:1]([CH3:2])=[CH2:3])ncn1
broken C1–H4, C2–C3; formed C2–H4
barrier 76.7 ± 2.1 kcal/mol, ΔE -6.8 ± 0.6 kcal/mol

c1c[n:1]cnc1[CH:2]1C[CH2:3]1>>C1=C[N:1]2C=NC1=[CH:2]C[CH2:3]2
broken C2–C3; formed N1–C3
barrier 93.8 ± 0.6 kcal/mol, ΔE 64.5 ± 0.6 kcal/mol

* * *

C[C:1](c1nccc(CF)n1)([CH3:2])[CH3:3]>>C[C:1](c1nccc(CF)n1)=[CH2:2].[CH4:3]
broken C1–C3, C2–H4; formed C3–H4
barrier 81.5 ± 2.2 kcal/mol, ΔE 19.1 ± 0.8 kcal/mol

* * *

FC(F)(F)c1ncc[cH:2][n:1]1>>FC(F)(F)c1ncc[c-:2][nH+:1]1
broken C2–H3; formed N1–H3
barrier 90.2 ± 0.7 kcal/mol, ΔE 43.7 ± 0.7 kcal/mol

F[C:2](F)(c1nc[cH:1]cn1)[F:3]>>F[C:2](F)=C1N=C[CH:1]([F:3])C=N1
broken C2–F3; formed C1–F3
barrier 103.4 ± 0.7 kcal/mol, ΔE 44.7 ± 0.7 kcal/mol

* * *

O=[C:3]([CH2:2]c1ccnc(S)[n:1]1)[OH:4]>>O=[C:3]=[O:4].SC1=NC=CC(=[CH2:2])[NH:1]1
broken C2–C3, O4–H5; formed N1–H5
barrier 27.6 ± 0.8 kcal/mol, ΔE 12.1 ± 0.8 kcal/mol

O=C(O)Cc1cc[n:1]c([SH:2])n1>>O=C(O)Cc1cc[nH:1]c(=[S:2])n1
broken S2–H3; formed N1–H3
barrier 31.8 ± 0.8 kcal/mol, ΔE 4.4 ± 0.8 kcal/mol

O=C(O)Cc1ccnc([SH:2])[n:1]1>>O=C(O)Cc1ccnc(=[S:2])[nH:1]1
broken S2–H3; formed N1–H3
barrier 32.8 ± 0.8 kcal/mol, ΔE 5.2 ± 0.8 kcal/mol

O=[C:3]([CH2:2]c1nc(S)nc[cH:1]1)[OH:4]>>O=[C:3]=[O:4].SC1=NC(=[CH2:2])[CH2:1]C=N1
broken C2–C3, O4–H5; formed C1–H5
barrier 55.0 ± 0.8 kcal/mol, ΔE 22.2 ± 0.8 kcal/mol

* * *

[SiH3]c1nccc(S([CH3:1])=[O:2])n1>>[SiH3]c1nccc([S+]([CH2-:1])[OH:2])n1
broken C1–H3; formed O2–H3
barrier 52.3 ± 0.7 kcal/mol, ΔE 29.7 ± 0.7 kcal/mol

CS(=O)c1ccnc([SiH3:2])[n:1]1>>CS(=O)C1=CC=NC(=[SiH2:2])[NH:1]1
broken Si2–H3; formed N1–H3
barrier 80.7 ± 0.7 kcal/mol, ΔE 37.8 ± 0.8 kcal/mol

[SiH3]c1nc(S([CH3:3])=[O:4])[cH:1][cH:2]n1>>[SiH3]C1=N[CH2:2][CH:1]2C(=N1)[S+]([CH2-:3])[O:4]2
broken C3–H5; formed C1–O4, C2–H5
barrier 112.7 ± 0.8 kcal/mol, ΔE 58.2 ± 0.7 kcal/mol